Lowest calculated barriers found (electronic energies, gas phase; relative to separate molecules; products apart, ions in contact; closed-shell steps only)

Reactions of C/C(F)=C(\C)S.CNC1=P2(C)OC12

| product | barrier (kcal/mol) | reaction energy (kcal/mol) |
|---|---|---|
| CN[C@@]1([C@@](C)(F)C(C)=S)COP1C | 19.8 ± 0.9 | -18.6 ± 0.9 |
| CN[C@@H]1[C@@H]([C@](C)(F)C(C)=S)OP1C | 24.3 ± 0.9 | -28.0 ± 0.9 |

* * *

Reactions of CCCO[C@@H](Br)[C@@](O)(Cl)OC

| product | barrier (kcal/mol) | reaction energy (kcal/mol) |
|---|---|---|
| CCCOC(Br)C(=O)OC.Cl | 19.2 ± 0.8 | 1.2 ± 0.8 |
| CCCOC(Br)C(=O)Cl.CO | 45.9 ± 0.8 | 15.1 ± 0.8 |
| C=CC.CO[C@](O)(Cl)[C@@H](O)Br | 66.6 ± 0.8 | 15.1 ± 0.8 |
| CCCO/C(Br)=C(/Cl)OC.O | 83.1 ± 0.8 | 28.6 ± 0.8 |

* * *

Reactions of C=C1CCC1=S.NC#CON

| product | barrier (kcal/mol) | reaction energy (kcal/mol) |
|---|---|---|
| C=C1CC[C@@]12S[C@@]2([C]N)ON | 10.8 ± 0.8 | -25.5 ± 0.8 |
| CC1(C(=C=N)ON)CCC1=S | 18.2 ± 0.8 | -44.0 ± 0.8 |
| NOC1=C(N)SC2=C(CC2)C1 | 19.2 ± 0.8 | -68.1 ± 0.8 |

* * *

Reactions of O[C@@H]1CP([SiH3])N[C@@H](S)C1=S

| product | barrier (kcal/mol) | reaction energy (kcal/mol) |
|---|---|---|
| O[C@@H]1CP([SiH3])[NH2+][C@@H]([S-])C1=S | 33.0 ± 0.7 | 23.8 ± 0.7 |
| OCCP([SiH3])/[NH+]=C\C(=S)[S-] | 73.7 ± 0.7 | 13.6 ± 0.7 |

* * *

Reactions of CC1(Cl)C=CO1.OC1=C(S)C1

| product | barrier (kcal/mol) | reaction energy (kcal/mol) |
|---|---|---|
| C[C@@]1(Cl)C[C@H]([C@@]2(O)CC2=S)O1 | 14.2 ± 0.8 | -52.3 ± 0.8 |
| C[C@@]1(Cl)C[C@@H]([C@]2(S)CC2=O)O1 | 15.5 ± 0.8 | -58.3 ± 0.8 |
| C[C@@]1(Cl)OC[C@@H]1[C@]1(O)CC1=S | 22.2 ± 0.8 | -49.0 ± 0.8 |
| C[C@@]1(Cl)OC[C@H]1SC1=C(O)C1 | 60.9 ± 0.8 | -31.9 ± 0.8 |

* * *

Reactions of C1CNNC1.COCC1=NNS1

| product | barrier (kcal/mol) | reaction energy (kcal/mol) |
|---|---|---|
| COC/C(=N/NS)N1CCCN1 | 43.6 ± 0.8 | -22.2 ± 0.8 |
| COCC1(C2CNNC2)NNS1 | 98.5 ± 2.2 | -11.2 ± 0.8 |

* * *

Reactions of C=C=C(C)C(O)CN

| product | barrier (kcal/mol) | reaction energy (kcal/mol) |
|---|---|---|
| CC#CC.NCC=O | 43.6 ± 0.6 | 13.5 ± 0.6 |
| CC#CC.N/C=C\O | 56.8 ± 0.6 | 17.8 ± 0.6 |
| C=C[C@@]1(C)O[C@H]1CN | 69.8 ± 0.6 | -0.7 ± 0.6 |
| C=C=C(C)/C=C/N.O | 72.5 ± 0.6 | 7.2 ± 0.6 |
| C=C=CC.NCC=O | 84.1 ± 0.6 | 17.5 ± 0.6 |
| C=C=C(C)C=O.CN | 97.6 ± 0.6 | 13.2 ± 0.6 |
| C=C=C(C)CO.C=N | 106.9 ± 0.6 | 26.5 ± 0.6 |

* * *

Reactions of CC[C@@H]1C[C@H](C)[C@](Cl)(Br)O1

| product | barrier (kcal/mol) | reaction energy (kcal/mol) |
|---|---|---|
| CCC1CC(C)=C(Br)O1.Cl | 35.8 ± 0.7 | 18.1 ± 0.7 |
| CC[C@@H](Cl)C[C@H](C)C(=O)Br | 57.4 ± 0.7 | -8.9 ± 0.7 |
| Br.CC(CC1CC1)C(=O)Cl | 59.9 ± 0.8 | 19.2 ± 0.7 |
| CC[C@@H]1C[C@@H](Cl)[C@@](C)(Br)O1 | 71.7 ± 0.7 | -3.7 ± 0.7 |
| CCC1CC(C)=C(Cl)[OH+]1.[Br-] | 90.9 ± 0.7 | 61.6 ± 0.8 |